Calculated reactions, lowest barriers found (electronic energies, gas phase; reactants and products apart; closed-shell steps only)

**C1=NNCC=1C1=CC1**
1. N#CC1(C2=CC2)CN1; activation energy 11.6 ± 2.2 kcal/mol; energy change -60.4 ± 2.1 kcal/mol
2. C1NN=C2C1=C1CC21; activation energy 31.1 ± 2.1 kcal/mol; energy change -3.7 ± 2.1 kcal/mol
3. C1=CC1=C1C=NNC1; activation energy 37.5 ± 2.1 kcal/mol; energy change -53.0 ± 2.1 kcal/mol

* * *

**FC1(Cl)NC1=S**
1. N=C1SC1(F)Cl; activation energy 26.9 ± 0.4 kcal/mol; energy change -8.4 ± 0.4 kcal/mol
2. N=C(F)C(=S)Cl; activation energy 34.4 ± 0.6 kcal/mol; energy change -24.7 ± 0.4 kcal/mol
3. N=C(F)Cl.[C-]#[S+]; activation energy 34.9 ± 0.4 kcal/mol; energy change 13.1 ± 0.4 kcal/mol
4. N=C(Cl)C(F)=S; activation energy 42.8 ± 0.5 kcal/mol; energy change -23.2 ± 0.4 kcal/mol
5. FC1(Cl)N=C1S; activation energy 56.3 ± 0.4 kcal/mol; energy change -1.3 ± 0.4 kcal/mol
6. Cl.FC1=NC1=S; activation energy 57.9 ± 0.4 kcal/mol; energy change 18.9 ± 0.4 kcal/mol
7. F.S=C1N=C1Cl; activation energy 60.3 ± 0.4 kcal/mol; energy change 13.0 ± 0.4 kcal/mol

* * *

**CN(C)c1ccnc(O)c1**
1. CN(C)c1cc[nH]c(=O)c1; activation energy 36.6 ± 0.7 kcal/mol; energy change 0.3 ± 0.7 kcal/mol

* * *

**C=COC.CP(C)COS(C)(=O)=O**
1. C=S(=O)(OCCOC)OCP(C)C; activation energy 73.5 ± 1.1 kcal/mol; energy change 38.8 ± 0.9 kcal/mol

* * *

**NCC1CNC1.[SiH3]CN1CN1**
1. CC(CN)CN[SiH2]CN1CN1; activation energy 61.4 ± 0.8 kcal/mol; energy change -54.8 ± 0.8 kcal/mol

* * *

**SC[SiH]1CO1.[C-]#[N+]C(=N)C(F)=C=O**
1. [C-]#[N+]C(=N)/C(F)=C(/[O-])[SH+]C[SiH]1CO1; activation energy 1.0 ± 0.9 kcal/mol; energy change -0.9 ± 0.9 kcal/mol
2. [CH]N1C(=O)C(F)=C1N[Si]1(CS)CO1; activation energy 7.2 ± 0.9 kcal/mol; energy change -24.6 ± 0.9 kcal/mol
3. NC1=C(F)C(=O)N1[C][Si]1(CS)CO1; activation energy 24.1 ± 0.9 kcal/mol; energy change -15.8 ± 0.9 kcal/mol
4. [C-]#[N+]/C(N[Si]1(CS)CO1)=C(/F)C=O; activation energy 35.5 ± 0.9 kcal/mol; energy change -56.7 ± 0.9 kcal/mol